Substituent effects on [R]CC(C)OC(=O)CCl, computed (gas phase, electronic energies; products apart; lowest routes found; from a machine-learned potential, ±0.6 kcal/mol)

R = isopropyl: CC(C)CC(C)OC(=O)CCl → C=CCC(C)C.O=C(O)CCl

R,barrier / kcal/mol,reaction energy / kcal/mol
silyl,49.5,+18.7
2-hydroxyethyl,49.8,+19.3
H,49.9,+19.6
methyl,50.1,+20.2
isopropyl,50.4,+19.9
bromo,51.3,+18.9